Calculated start, saddle point and product (gas phase, electronic energies; ±0.6 kcal/mol)

C=CC(N)(Cl)CCC → C=CC(=N)CCC.Cl (loss of hydrogen chloride)

Reactant (Å):
C 1.13 2.98 -0.39
C 1.04 1.84 0.29
C -0.12 0.88 0.35
N -0.50 0.70 1.71
Cl -1.52 1.55 -0.66
C 0.28 -0.45 -0.29
C -0.76 -1.56 -0.19
C -0.27 -2.83 -0.88
H 0.32 3.33 -1.01
H 2.03 3.57 -0.35
H 1.87 1.51 0.91
H -0.72 1.59 2.14
H -1.29 0.09 1.79
H 1.20 -0.77 0.21
H 0.52 -0.26 -1.33
H -1.69 -1.23 -0.63
H -0.96 -1.79 0.86
H -0.05 -2.63 -1.93
H 0.64 -3.20 -0.42
H -1.02 -3.61 -0.84

Transition state (Å), 18.3 kcal/mol above it:
C 0.96 3.00 -0.00
C 1.33 1.77 0.35
C 0.31 0.73 0.50
N -0.71 0.96 1.24
Cl -1.81 1.43 -1.41
C 0.51 -0.59 -0.15
C -0.64 -1.58 0.01
C -0.36 -2.86 -0.76
H -0.08 3.22 -0.22
H 1.71 3.77 -0.18
H 2.36 1.47 0.43
H -0.86 1.90 1.59
H -1.54 0.39 1.12
H 1.45 -1.00 0.24
H 0.67 -0.37 -1.21
H -1.54 -1.11 -0.38
H -0.79 -1.81 1.07
H -0.25 -2.65 -1.83
H 0.56 -3.35 -0.42
H -1.18 -3.57 -0.65

Product (Å), at 5.5 kcal/mol:
C 1.38 3.08 0.27
C 1.48 1.76 0.38
C 0.33 0.84 0.31
N -0.85 1.15 0.72
Cl -3.73 0.05 0.77
C 0.61 -0.52 -0.26
C -0.58 -1.46 -0.35
C -0.18 -2.82 -0.89
H 0.43 3.57 0.12
H 2.26 3.72 0.31
H 2.46 1.30 0.47
H -0.86 2.08 1.12
H -2.47 0.44 0.72
H 1.40 -0.97 0.35
H 1.06 -0.38 -1.25
H -1.35 -1.01 -0.98
H -1.03 -1.56 0.64
H 0.25 -2.74 -1.89
H 0.56 -3.30 -0.24
H -1.04 -3.48 -0.96

Changing bonds at start, saddle and product (Å; atoms numbered as listed): C3-Cl5 1.85, 2.94, 4.16; N4-H13 1.01, 1.01, 1.77; Cl5-H13 2.86, 2.75, 1.32


COCOC(=[NH2+])CBr → COC=O.[NH2+]=CCBr

Reactant (Å):
C -1.65 -0.62 0.46
C -1.11 0.34 -0.55
O -0.04 1.03 -0.33
N -1.70 0.53 -1.69
Br -3.21 -1.57 -0.13
H -1.93 -0.06 1.36
H -0.88 -1.34 0.72
H -2.54 0.02 -1.91
H -1.31 1.19 -2.35
C 0.75 0.82 0.93
O 1.28 -0.42 0.97
C 2.48 -0.59 0.18
H 0.07 0.96 1.76
H 1.48 1.62 0.85
H 3.23 0.13 0.50
H 2.82 -1.60 0.37
H 2.26 -0.46 -0.88

Transition state (Å), 54.9 kcal/mol above it:
C -1.23 -1.55 -0.27
C -0.84 -0.22 -0.86
O 0.50 -0.17 -1.30
N -1.70 0.40 -1.69
Br -2.92 -1.41 0.63
H -0.48 -1.88 0.44
H -1.32 -2.27 -1.08
H -2.68 0.37 -1.47
H -1.37 1.15 -2.27
C 0.84 0.51 -0.18
O 1.66 -0.09 0.61
C 2.21 0.66 1.73
H -0.57 0.44 0.24
H 0.83 1.60 -0.23
H 1.68 0.37 2.62
H 3.25 0.37 1.79
H 2.12 1.73 1.54

Product (Å), at 0.8 kcal/mol:
C -2.15 -1.14 0.19
C -2.14 0.24 -0.32
O 0.08 0.71 0.72
N -2.06 0.50 -1.58
Br -4.03 -1.44 0.58
H -1.60 -1.21 1.12
H -1.82 -1.87 -0.53
H -1.93 -0.23 -2.26
H -2.11 1.46 -1.91
C 1.28 0.67 0.84
O 2.04 -0.06 0.05
C 3.47 0.01 0.31
H -2.28 1.06 0.36
H 1.82 1.24 1.62
H 3.67 -0.17 1.36
H 3.91 -0.77 -0.30
H 3.85 0.98 0.00

Changing bonds at start, saddle and product (Å; atoms numbered as listed): C2-O3 1.29, 1.41, 2.50; C10-H13 1.09, 1.47, 3.62; C2-H13 2.67, 1.31, 1.08